Computed reactions, easiest found (gas phase, electronic energies; products apart; machine-learned potential, ±0.02 eV)

From FC(C[SiH3])(CS)N[SiH3]
* C=C(CS)N[SiH3].F[SiH3], Ea = 0.83 eV; ΔE -0.69 eV
* F[SiH3].N=C(C[SiH3])CS, Ea = 1.05 eV; ΔE -0.25 eV
* F.[SiH3]C/C(=C/S)N[SiH3], Ea = 1.64 eV; ΔE 0.57 eV  (loss of hydrogen fluoride)
* F.[SiH3]C/C(CS)=N\[SiH3], Ea = 1.86 eV; ΔE 0.73 eV  (loss of hydrogen fluoride)
* F/C(=C/S)C[SiH3].N[SiH3], Ea = 3.18 eV; ΔE 1.05 eV
* F/C(=C/[SiH3])CS.N[SiH3], Ea = 3.25 eV; ΔE 1.04 eV

From CC(=O)C(=O)OCO
* C=O.CC(=O)C(=O)O, Ea = 1.14 eV; ΔE 0.60 eV  (loss of formaldehyde)
* CC1(O)OCOC1=O, Ea = 1.97 eV; ΔE -0.13 eV
* CC(=O)C1(O)OCO1, Ea = 2.93 eV; ΔE 0.94 eV
* CC(=O)C(=O)OC=O.[H][H], Ea = 4.15 eV; ΔE 1.11 eV  (loss of hydrogen)